Calculated relative energies of isomers, kcal/mol (gas phase, electronic energies; best shapes found; ±0.5 kcal/mol)

CS/N=C(\C)CO  0.0
CSN/C(C)=C/O  11.0
CSNC1(C)CO1  18.3
C=C(CO)[N-][SH+]C  46.2

C#CC(=C=C(C)F)N=C  0.0
C#CC(F)(C#CC)N=C  4.6
C=NC1(C#CC)C=C1F  20.3
C#CC1(F)C#CCCN1  21.9
C#CC1(F)C(=C=C)N1C  26.1
[CH]NC(F)(C#C)C#CC  42.8

C[C@@]1(Br)S[C@]1(C)O  0.0
CC(C)(O)C(=S)Br  0.1
CC1(C)SC1(O)Br  2.7
CC(C)=C(Br)SO  15.6
CC1(C)OC1(S)Br  16.2

C/C(S)=[NH+]/O  0.0
C/C(S)=N/[OH2+]  26.9
C/C([SH2+])=N/O  28.1

N#CCC/C=[NH+]\O  0.0
[NH+]#CCC/C=N\O  11.8
N#CCC/C=N\[OH2+]  17.6
N#CCCCN=[OH+]  44.4

C=C/N=C/C(C)C  0.0
C/C=N/[C@H]1C[C@@H]1C  6.8
CC(C)C1CC=N1  6.9